Computed reactions, easiest found (electronic energies, gas phase; relative to separate molecules; products apart, ions in contact; closed-shell steps only)

product, reaction energy, barrier (kcal/mol)

From C[C@H]1N[C@@H](N)[C@H](O)O1
C[C@H](O)N[C@@H](N)C=O	+8.4 ± 0.6	44.0 ± 0.6
C/C=N\C(N)C(O)O	+8.3 ± 0.6	51.5 ± 0.6
C[C@H]1N=C[C@H](O)O1.N	+11.3 ± 0.6	55.5 ± 0.6
C[C@@H](N)O[C@@H](O)C=N	+14.3 ± 0.6	56.0 ± 0.6
C=COC(O)C(N)N	+13.4 ± 0.6	77.5 ± 0.6


From COC(O)(O)C(=O)C(S)CO
CO.O=C(O)C(=O)C(S)CO	+8.2 ± 0.8	39.3 ± 0.8
COC(=O)C(=O)C(S)CO.O	+1.3 ± 0.8	40.3 ± 0.8
C=O.OCC(S)C(O)=C(O)O	+30.8 ± 0.8	59.2 ± 0.8
CO.COC(O)(O)C(=O)C=S	+31.8 ± 0.8	90.4 ± 0.8


From C=C1C=CN=N1.CNCC1CN1
C/[NH+]=C/C1CN1.C=C1C=CN[N-]1	+22.1 ± 2.2	33.8 ± 2.2


From CCS/C=C/C(C)N
C=C.CC(N)CC=S	+25.1 ± 0.6	49.0 ± 0.6
CCS[C@H]1C[C@]1(C)N	+5.2 ± 0.6	65.3 ± 0.6
C[C@H]1S[C@H]1C[C@H](C)N	-5.0 ± 0.6	98.8 ± 0.6
C=CSCC.CC=N	+19.1 ± 0.6	100.0 ± 0.6


From CC[C@]12CC[C@H]1NC2
CCC1(CN)C=CC1	-4.3 ± 0.6	68.2 ± 0.6


From C[C@@H](C#CN)O[C@H](C)F
CC(=O)F.CC=C=CN	-7.7 ± 0.6	43.1 ± 0.6
C=COC(C)C#CN.F	+20.1 ± 0.6	53.7 ± 0.6
CC=C=C(N)OC(C)F	-5.0 ± 0.6	57.5 ± 0.7
C=CC#CN.CC(O)F	+13.9 ± 0.6	65.2 ± 0.6
C[C@@H](C=C=N)O[C@H](C)F	-12.8 ± 0.6	75.4 ± 0.7


From C1OCN2OC12
N=COCC=O	-44.3 ± 0.4	40.1 ± 0.4
OC1COC=N1	-53.9 ± 0.4	46.7 ± 2.1
C1N[C@H]2O[C@H]2O1	-27.9 ± 0.4	66.7 ± 2.1


From C[SiH2]O[C@H]1O[C@@H]1[SiH3]
C[SiH2]OC([SiH3])C=O	-15.1 ± 0.5	30.3 ± 0.5
C[SiH2]O/C=C/O[SiH3]	-28.8 ± 0.5	46.0 ± 0.5
C=C(O[SiH3])O[SiH2]C	-41.0 ± 0.5	52.0 ± 2.1
C[SiH2]OC(O)C=[SiH2]	+1.4 ± 0.5	62.2 ± 0.5